[R]c1ccc[nH]1 with ozone (addition): calculated barriers against R (gas phase, no zero-point energy; relative to separate molecules; lowest routes found; machine-learned potential)

R = methoxymethyl: COCc1ccc[nH]1.O=[O+][O-] → COCC1(OOO)C=CC=N1

barrier, reaction energy (kcal/mol)
2-thienyl: 6.7 ± 2.2, -25.3 ± 0.9
cyclobutyl: 7.5 ± 2.2, -29.9 ± 0.8
trifluoromethyl: 9.1 ± 2.2, -24.7 ± 0.9
methoxymethyl: 4.9 ± 2.2, -28.9 ± 0.8
dimethylamino: -5.2 ± 2.1, -31.5 ± 2.1
propynyl: 10.5 ± 2.2, -23.4 ± 0.8